Calculated reactions, lowest barriers found (gas phase, electronic energies; reactants and products apart; ±0.6 kcal/mol)

reaction, reaction energy, barrier (kcal/mol)
C/C(=C/N)CP.NC1C=NNC1 >> C[C@@](C=N)(CP)[C@H]1NNC[C@@H]1N  -8  32
CN/N=C(\CO)C(=O)O >> C=C(/N=N/C)C(=O)O.O  16  38
C#CC(OC)ONC#N >> C#CC(=O)OC.N=C=N  -50  33
C#CC(OC)ONC#N >> C#CC(OC)ON=C=N  6  72
BrC1BC1.N#COC(=O)F >> N#CO[C@@H](F)OB1C[C@H]1Br  -43  9
C/C(C#N)=C(O)/N=C\O >> CC(C#N)/C(O)=N\C=O  -7  21
C/C(C#N)=C(O)/N=C\O >> CC(=C=N)/C(O)=N\C=O  13  23
C/C(C#N)=C(O)/N=C\O >> C/C(C#N)=C([O-])/[NH+]=C\O  22  44
C/C(C#N)=C(O)/N=C\O >> C#N.CC(=C=O)C#N.O  31  46
C[C@@H]1C[C@@](C)(Cl)SN(C)O1 >> C=C1CC(C)ON(C)S1.Cl  22  41
C[C@@H]1C[C@@](C)(Cl)SN(C)O1 >> C=NS[C@](C)(Cl)C[C@@H](C)O  -21  57
C[C@@H]1C[C@@](C)(Cl)SN(C)O1 >> C=CCC(C)(Cl)SN(C)O  17  73